Computed reactions, easiest found (gas phase, no zero-point energy; products apart)

C=C(CCS)C(C)CC
1. C=C(C)C(C)CC.C=S; reaction energy 25.9 ± 0.6 kcal/mol, barrier 38.4 ± 0.7 kcal/mol
2. C[C@H]1CC[C@]1(C)CCS; reaction energy 2.6 ± 0.6 kcal/mol, barrier 70.9 ± 2.1 kcal/mol
3. C=CC(=C)C(C)CC.S; reaction energy 18.4 ± 0.6 kcal/mol, barrier 75.5 ± 0.6 kcal/mol  (loss of hydrogen sulfide)
4. CC[C@H](C)[C@H]1C[C@@H]1CS; reaction energy 5.9 ± 0.6 kcal/mol, barrier 78.0 ± 2.1 kcal/mol

---

CCC(C)(C#CO)CN
1. C=N.CCC(C)=C=CO; reaction energy 13.2 ± 0.6 kcal/mol, barrier 47.8 ± 0.6 kcal/mol
2. C=C.CC(=C=CO)CN; reaction energy 17.5 ± 0.6 kcal/mol, barrier 54.2 ± 0.6 kcal/mol  (loss of ethylene)
3. CCC(C)(C=C=O)CN; reaction energy -29.8 ± 0.6 kcal/mol, barrier 60.8 ± 0.6 kcal/mol
4. CC1(CN)C=C(O)CC1; reaction energy -41.0 ± 0.6 kcal/mol, barrier 68.0 ± 2.1 kcal/mol
5. C=N.CCC(C)C#CO; reaction energy 23.8 ± 0.6 kcal/mol, barrier 102.2 ± 0.6 kcal/mol

---

CCC/C(C)=C1/CC1F
1. C=C(CF)/C(C)=C/CC; reaction energy -19.3 ± 0.6 kcal/mol, barrier 54.7 ± 2.1 kcal/mol
2. C=C(CCC)/C(C)=C\F; reaction energy -19.5 ± 0.6 kcal/mol, barrier 57.2 ± 2.1 kcal/mol

---

C=CO[Si](C)(N)C(C)(F)F
1. CC(F)(F)[Si](C)(N)CC=O; reaction energy 13.7 ± 0.7 kcal/mol, barrier 42.2 ± 0.7 kcal/mol  ([1,3] shift of a group)
2. C=CO[Si](C)(N)C(=C)F.F; reaction energy 17.7 ± 0.7 kcal/mol, barrier 53.1 ± 0.7 kcal/mol  (loss of hydrogen fluoride)
3. C=C=O.C[SiH](N)C(C)(F)F; reaction energy 48.0 ± 0.7 kcal/mol, barrier 70.6 ± 0.7 kcal/mol  (loss of ketene)
4. C#C.CC(F)(F)[Si](C)(N)O; reaction energy 29.8 ± 0.7 kcal/mol, barrier 84.8 ± 0.7 kcal/mol  (loss of acetylene)